Calculated reactions, lowest barriers found (electronic energies, gas phase; relative to separate molecules; machine-learned potential, ±0.6 kcal/mol)

**C=C1OP1.F[Si@@H]1S[C@@H]1Cl**

| product | reaction energy (kcal/mol) | barrier (kcal/mol) |
|---|---|---|
| C=C1O[Si@H](F)S[C@H](Cl)P1 | -80.8 | 13.8 |
| F[Si@H]1C[C@]2(OP2)S[C@@H]1Cl | -42.2 | 16.1 |